Isomers, calculated energies in kcal/mol (electronic energies, gas phase; best shapes found; ±0.6 kcal/mol)

CC(N)C(=C=S)CC(N)=S < C[C@H](N)C(=C=S)[C@@]1(N)CS1 < C=C(N)SSC#CC(C)N
0.0, 16.5, 28.9

C/N=C1\C(O)=CCC1C ≈ CNC1=CC(C)C=C1O < C/N=C1\[C@H](C)C=C[C@H]1O < CNC1=C(O)C=CC1C < CNC1(C)C=CC=C1O < CNC1C(C)=CC=C1O < CN[C@H]1C(O)=C[C@@H]2C[C@H]12
0.0, 0.0, 4.1, 4.3, 5.4, 6.5, 14.8